Calculated reactions and barriers (gas phase, electronic energies; relative to the pair in contact; products in contact; from a machine-learned potential, ±0.03 eV)

C=[N+]([O-])[O-:3].CP(C)C1[CH2:1][O:2]1 → C=[N+]([O-])[O:3][CH2:1]C(P(C)C)[O-:2] (two become one): broken C1-O2; formed C1-O3; Ea = 0.75 eV, energy change -0.15 eV

CP(C)C1[CH2:1][O:2]1.[O-][N+]([O-])=[CH2:3] → CP(C)C([CH2:1][CH2:3][N+](=O)[O-])[O-:2] (two become one): broken C1-O2; formed C1-C3; Ea = 0.80 eV, energy change -1.20 eV

C=[N+:2]([O-])[O-:3].C[P:1](C)C1CO1 → C=[N:2][O-].C[P:1](C)(C1CO1)=[O:3] (substitution at oxygen): broken N2-O3; formed P1-O3; Ea = 1.43 eV, energy change -2.39 eV